Computed reactions, easiest found (electronic energies, gas phase; products apart)

{
 "reactant": "CC(=N)/C(Br)=C(\\Cl)SN",
 "reactions_kcal_mol": [
  {
   "product": "CC1=C(Br)C(Cl)(SN)N1",
   "reaction_energy": 11.8,
   "barrier": 43.3,
   "error": 0.6,
   "type": "ring closure (ring of 4)"
  },
  {
   "product": "C/C(N)=C(\\Br)C1(Cl)NS1",
   "reaction_energy": 6.5,
   "barrier": 53.0,
   "error": 0.6
  },
  {
   "product": "N=C1C[C@@]1(Br)[C@H](Cl)SN",
   "reaction_energy": 23.0,
   "barrier": 78.3,
   "error": 2.1
  },
  {
   "product": "CC(=N)C(Br)C(Cl)=S=N",
   "reaction_energy": 17.7,
   "barrier": 80.8,
   "error": 2.1,
   "type": "[1,4] hydrogen shift"
  },
  {
   "product": "CC#N.NS/C(Cl)=C\\Br",
   "reaction_energy": 5.9,
   "barrier": 88.8,
   "error": 0.6
  },
  {
   "product": "C=C(N)/C(Br)=C(\\Cl)SN",
   "reaction_energy": 5.7,
   "barrier": 89.3,
   "error": 0.7,
   "type": "[1,3] hydrogen shift"
  },
  {
   "product": "C.N#C/C(Br)=C(\\Cl)SN",
   "reaction_energy": 6.8,
   "barrier": 109.1,
   "error": 2.1,
   "type": "loss of methane"
  }
 ]
}
{
 "reactant": "CC[C@@](C)(N=O)[C@@H](C)N",
 "reactions_kcal_mol": [
  {
   "product": "CC/C(C)=N\\O.CC=N",
   "reaction_energy": 0.8,
   "barrier": 28.3,
   "error": 0.6
  },
  {
   "product": "CCC(C)(NO)C(C)=N",
   "reaction_energy": -9.1,
   "barrier": 34.0,
   "error": 0.7
  },
  {
   "product": "C=CN.CC/C(C)=N\\O",
   "reaction_energy": 3.8,
   "barrier": 40.5,
   "error": 0.6
  },
  {
   "product": "CCC(C)(N[O-])C(C)=[NH2+]",
   "reaction_energy": 24.5,
   "barrier": 41.3,
   "error": 0.7,
   "type": "[1,3] hydrogen shift"
  },
  {
   "product": "C=CC(C)(CC)N=O.N",
   "reaction_energy": 17.7,
   "barrier": 74.0,
   "error": 0.6,
   "type": "loss of ammonia"
  }
 ]
}